Lowest calculated barriers found (gas phase, electronic energies; products apart; ±0.6 kcal/mol)

Start: ON/C=C1/CC(O)O1

| product | barrier (kcal/mol) | reaction energy (kcal/mol) | kind |
|---|---|---|---|
| N=CC(=O)CC=O.O | 33.0 | -46.1 | loss of water |
| O=CCC(=O)CNO | 38.2 | -21.0 |  |
| O=CC/C(O)=C/NO | 41.0 | -14.4 |  |
| C=CO.O=C=CNO | 45.6 | 19.6 | retro-[2+2] cycloaddition |
| N=C=C1CC(O)O1.O | 73.0 | -8.3 | loss of water |